Easiest reactions found, calculated (electronic energies, gas phase; relative to the pair in contact; products in contact)

# COC(=O)OCC1CC1.[Cl-]
- C=CCCCl.COC(=O)[O-]: barrier 39.2 ± 0.7 kcal/mol   ΔE = -0.1 ± 0.7 kcal/mol
- CCl.O=C([O-])OCC1CC1: barrier 64.3 ± 0.7 kcal/mol   ΔE = +4.9 ± 0.7 kcal/mol  (substitution at carbon)
- [CH2-]CC(Cl)COC(=O)OC: barrier 74.9 ± 2.2 kcal/mol   ΔE = +61.7 ± 0.7 kcal/mol
- [CH2-]C(CCl)COC(=O)OC: barrier 75.2 ± 2.2 kcal/mol   ΔE = +56.6 ± 0.7 kcal/mol